Loss of formaldehyde, calculated barrier and reaction energy (gas phase, no zero-point energy; products apart; closed-shell steps only)

barrier, reaction energy in kJ/mol
CCN(C)C=O | C=NCC.C=O | 387 ± 2 | +178 ± 2
CN(C)CN(C)C=O | C/N=C/N(C)C.C=O | 299 ± 2 | +130 ± 2
C=C[C@@H](C)[C@@](C)(C=O)CC | C=CC(C)/C(C)=C\C.C=O | 299 ± 2 | +124 ± 2
O=c1ccn(CO)cc1 | C=O.Oc1ccncc1 | 265 ± 3 | +62 ± 3
N#CCN(C=O)CO | C=O.N#CC/N=C/O | 132 ± 2 | +124 ± 2
C=CN(OC)C1CC=N1 | C/C=N\C1CC=N1.C=O | 154 ± 3 | -91 ± 3
CSCN(C)C=O | C=NCSC.C=O | 398 ± 2 | +187 ± 2
CC(=O)CN(C=O)CCCO | C=O.CCN(C=O)CC(C)=O | 395 ± 3 | +82 ± 3
C[C@@H](C=O)[C@@H](C)SCO | C=O.C[C@@H](S)[C@@H](C)C=O | 221 ± 3 | +79 ± 3
CCN(C=O)COC(F)(F)F | C=O.CCN(C=O)C(F)(F)F | 409 ± 3 | +93 ± 3
CC#CCN(C)C=O | C=O.CC#C/C=N\C | 375 ± 2 | +160 ± 2
CO/N=C(\CN)C(C)OC | C=O.COC(C)C(=N)CN | 242 ± 9 | -59 ± 3
C=NC1=CN(C=O)OCC1[SiH3] | C=NC1=C([SiH3])CON=C1.C=O | 321 ± 3 | +134 ± 3
O=CN(CO)Cc1cccs1 | C=O.O/C=N\Cc1cccs1 | 225 ± 3 | +140 ± 3
CC(=O)OCN(C=O)CCO | C=O.CC(=O)OCN(C)C=O | 399 ± 3 | +83 ± 3